Calculated reaction energies (gas phase, electronic energies; reactants and products apart; closed-shell steps only; ±2 kJ/mol)

From CC(Cl)C(=O)O.CCO
→ CCOC(O)(O)C(C)Cl: ΔE = -19 kJ/mol
→ CC(Cl)C(=O)CCO.O: ΔE = 20 kJ/mol
→ C[C@H](O)C(O)(O)[C@H](C)Cl: ΔE = -23 kJ/mol
From CC(=O)CCCCl.CCO
→ CCOC(C)(O)CCCCl: ΔE = -38 kJ/mol
→ C.CCOC(=O)CCCCl: ΔE = -60 kJ/mol
From CC(Cl)CC#N.CCO
→ CCOC(=N)CC(C)Cl: ΔE = -56 kJ/mol
From CC(C)(C)CCCl.CCO
→ CC=O.CCC(C)(C)C.Cl: ΔE = 23 kJ/mol
→ CCC(CCl)C(C)(C)C.O: ΔE = -36 kJ/mol
From C=[O+][O-].CC(Cl)Cl
→ C=O.CC(Cl)[Cl+][O-]: ΔE = -38 kJ/mol
→ OOCCC(Cl)Cl: ΔE = -214 kJ/mol
→ CC(Cl)(Cl)COO: ΔE = -218 kJ/mol
From C=[O+][O-].CCCl
→ C=O.CC[Cl+][O-]: ΔE = -34 kJ/mol
→ C=O.OCCCl: ΔE = -371 kJ/mol
→ OOCCCCl: ΔE = -218 kJ/mol
→ CC(Cl)COO: ΔE = -220 kJ/mol
→ CCOOCCl: ΔE = -200 kJ/mol